Computed reactions, easiest found (gas phase, electronic energies; reactants and products apart)

**C/C=C/C1CC1.CBC**
- CB(C)C(C)CC1CC1: barrier 2.4 ± 0.6 kcal/mol; reaction energy -29.7 ± 0.6 kcal/mol
- CB[C@H](C)[C@H](C)C1CC1: barrier 23.1 ± 0.7 kcal/mol; reaction energy -18.5 ± 0.6 kcal/mol
- C/C=C/C(CC)B(C)C: barrier 40.5 ± 0.6 kcal/mol; reaction energy -38.3 ± 0.6 kcal/mol


**C#CC(=C)C.CBC**
- C#CC(C)CB(C)C: barrier 4.2 ± 0.6 kcal/mol; reaction energy -30.5 ± 0.6 kcal/mol
- C=C(C)C(=C)B(C)C: barrier 6.1 ± 0.6 kcal/mol; reaction energy -47.0 ± 0.6 kcal/mol
- C#CC(C)(C)B(C)C: barrier 6.1 ± 0.6 kcal/mol; reaction energy -30.1 ± 0.6 kcal/mol
- C=C(C)/C(BC)=C/C: barrier 21.1 ± 0.6 kcal/mol; reaction energy -36.5 ± 0.6 kcal/mol
- C#CC(C)(BC)CC: barrier 24.9 ± 0.6 kcal/mol; reaction energy -18.7 ± 0.6 kcal/mol
- C=C=C(C)CB(C)C: barrier 29.4 ± 0.6 kcal/mol; reaction energy -33.3 ± 0.6 kcal/mol
- CB(C)C=C=C(C)C: barrier 31.3 ± 0.6 kcal/mol; reaction energy -41.5 ± 0.6 kcal/mol
- C=C=C(C)CCBC: barrier 51.8 ± 2.1 kcal/mol; reaction energy -23.4 ± 0.6 kcal/mol


**C/C=C/C(C)(C)C.CBC**
- CB(C)C(C)CC(C)(C)C: barrier 4.6 ± 0.7 kcal/mol; reaction energy -29.9 ± 0.7 kcal/mol
- C=CC(C)(C)C.CB(C)C: barrier 62.9 ± 0.7 kcal/mol; reaction energy -9.6 ± 0.7 kcal/mol


**C/C=C/P(C)C.CBC**
- CB(C)C(C)CP(C)C: barrier 3.2 ± 0.6 kcal/mol; reaction energy -29.3 ± 0.6 kcal/mol
- CBC(C(C)C)P(C)C: barrier 18.7 ± 0.6 kcal/mol; reaction energy -21.6 ± 0.6 kcal/mol
- C/C=C(\B(C)C)P(C)C.[H][H]: barrier 29.4 ± 0.6 kcal/mol; reaction energy +1.0 ± 0.6 kcal/mol
- CB(C)/C(C)=C\P(C)C.[H][H]: barrier 33.3 ± 0.6 kcal/mol; reaction energy +1.7 ± 0.6 kcal/mol
- C.CB/C(=C\C)P(C)C: barrier 35.1 ± 0.6 kcal/mol; reaction energy -2.5 ± 0.6 kcal/mol
- C.CBC/C=C/P(C)C: barrier 37.0 ± 0.6 kcal/mol; reaction energy -1.3 ± 0.6 kcal/mol
- C.CB/C(C)=C\P(C)C: barrier 37.2 ± 0.6 kcal/mol; reaction energy -2.7 ± 0.6 kcal/mol


**C/C=C/S(C)=O.CBC**
- CCC(B(C)C)S(C)=O: barrier 5.7 ± 0.6 kcal/mol; reaction energy -32.9 ± 0.6 kcal/mol


**C/C=C/C(F)(F)F.CBC**
- CCC(B(C)C)C(F)(F)F: barrier 4.3 ± 0.7 kcal/mol; reaction energy -33.8 ± 0.7 kcal/mol
- CBC(C(C)C)C(F)(F)F: barrier 18.0 ± 0.7 kcal/mol; reaction energy -21.9 ± 0.7 kcal/mol
- C.CB/C(=C\C)C(F)(F)F: barrier 32.9 ± 0.7 kcal/mol; reaction energy -4.5 ± 0.7 kcal/mol
- CBCC(C)CC(F)(F)F: barrier 79.1 ± 0.7 kcal/mol; reaction energy -22.8 ± 0.7 kcal/mol